Calculated reaction energies (gas phase, no zero-point energy; products apart; ±0.6 kcal/mol)

{
  "reactant": "N#CC(=O)CC(=O)F",
  "reactions_kcal_mol": [
    {
      "product": "C=C=O.N#CC(=O)F",
      "reaction_energy": 29.6,
      "type": "loss of ketene"
    },
    {
      "product": "F.N#CC(=O)C=C=O",
      "reaction_energy": 20.4,
      "type": "loss of hydrogen fluoride"
    },
    {
      "product": "N#C/C(O)=C\\C(=O)F",
      "reaction_energy": 2.4,
      "type": "[1,3] hydrogen shift"
    },
    {
      "product": "N#CC(=O)/C=C(\\O)F",
      "reaction_energy": 3.8,
      "type": "[1,3] hydrogen shift"
    }
  ]
}